Easiest reactions found, calculated (electronic energies, gas phase; products apart; from a machine-learned potential, ±0.5 kcal/mol)

C=COC(=O)OCO

| product | barrier (kcal/mol) | reaction energy (kcal/mol) | kind |
|---|---|---|---|
| C=COC(=O)O.C=O | 24 | 17 | loss of formaldehyde |
| C#C.O=C(O)OCO | 63 | 29 | loss of acetylene |